Hydrogen shift, calculated reaction energy and barrier (gas phase, no zero-point energy; closed-shell steps only; from a machine-learned potential, ±0.6 kcal/mol)

reaction energy, barrier in kcal/mol
CC1=CO[SiH2]C1=C=O>>CC1=C(C#[O+])[SiH-]OC1  51  66
CC1COC12CC2>>C[C-]1C[OH+]C12CC2  90  93
C[C@H]1S[C@@H](C)[C@@H]1N=O>>CC1[SH+]C(C)C1=N[O-]  52  62
N=CC[C@H]1CNC[C@@H]1N>>N=CC[C-]1C[NH2+]CC1N  62  70
COCN(CBr)C1=COCC1>>COCN(CBr)C1=C[OH+]C[CH-]1  71  84
N#Cc1ccc(C(Br)C[O-])cc1>>N#Cc1[c-]cc(C(Br)CO)cc1  20  64